Calculated reactions, lowest barriers found (gas phase, no zero-point energy; reactants and products apart; machine-learned potential, ±3 kJ/mol)

Start: F.NC(=O)C1C=CCC1
- N[C@](O)(F)[C@H]1C=CCC1: energy change 2 kJ/mol, Ea = 109 kJ/mol
- NC(=O)[C@H]1CC[C@H](F)C1: energy change -62 kJ/mol, Ea = 190 kJ/mol
- NC(=O)[C@H]1CCC[C@@H]1F: energy change -58 kJ/mol, Ea = 192 kJ/mol

---

Start: CB1C/C1=C\Br.CCSCCS
- CB(CCSCCS)/C(C)=C/Br: energy change -206 kJ/mol, Ea = 85 kJ/mol
- CB1C[C@H]1[C@H](Br)CCSCCS: energy change -122 kJ/mol, Ea = 340 kJ/mol

---

Start: C=P.OB(O)C1C=CCC1
- OB(O)C1=CC(CP)CC1: energy change -122 kJ/mol, Ea = 81 kJ/mol
- OB(O)[C@H]1CC=C[C@@H]1CP: energy change -102 kJ/mol, Ea = 93 kJ/mol
- CPOB(O)C1C=CCC1: energy change -148 kJ/mol, Ea = 128 kJ/mol
- C=P[C@H]1CCC[C@H]1B(O)O: energy change -107 kJ/mol, Ea = 133 kJ/mol
- OB(O)[C@H]1C=CC[C@@H]1CP: energy change -112 kJ/mol, Ea = 256 kJ/mol

---

Start: CC(C=O)C(C)(C)CP
- C[C@H]1[C@H](O)PCC1(C)C: energy change -48 kJ/mol, Ea = 190 kJ/mol
- CC1COPCC1(C)C: energy change -93 kJ/mol, Ea = 250 kJ/mol
- C=P.CC(C)C(C)C=O: energy change 94 kJ/mol, Ea = 346 kJ/mol
- CPC(C)(C)C(C)C=O: energy change -15 kJ/mol, Ea = 357 kJ/mol
- C=O.CC1PCC1(C)C: energy change 88 kJ/mol, Ea = 359 kJ/mol
- CC(C)=C(C)C=O.CP: energy change 62 kJ/mol, Ea = 393 kJ/mol